[1,4] hydrogen shift, calculated barrier and reaction energy (gas phase, no zero-point energy; closed-shell steps only; from a machine-learned potential)

barrier, reaction energy in kcal/mol
CCB(C)C=O>>C=[B-](C=[OH+])CC  42.2 ± 0.4  28.9 ± 0.5
[BH3-][NH+]=C=NCS(C)(=O)=O>>[BH3-][NH2+]C#[N+]C=S(C)(=O)[O-]  76.6 ± 0.7  31.6 ± 0.7
COCN1C=CC=CC1>>CO/C=[N+]1/[CH-]C=CCC1  70.6 ± 2.1  31.5 ± 0.6
FC(F)N1C=CC=CC1>>FC(F)=[N+]1[CH-]C=CCC1  75.2 ± 2.1  40.2 ± 0.6
C#C/N=C([O-])/C(N)=[N+](\C)N>>C#C/N=C(\O)C(=N)N(C)N  7.5 ± 0.7  0.5 ± 0.7
CN1C=CC=CC1>>C=[N+]1[CH-]C=CCC1  69.2 ± 2.1  25.0 ± 0.5